Reactions found by calculation (electronic energies, gas phase; reactants and products apart; from a machine-learned potential)

CC(C=[CH2:1])=[O:2].[BrH:3]>>C/C(=C/[CH2:1][Br:3])[OH:2]
broken Br3–H4; formed C1–Br3, O2–H4
Ea = 6.1 ± 0.4 kcal/mol   ΔE = -11.7 ± 0.5 kcal/mol

C=C[C:1](C)=[O:2].[BrH:3]>>C=C[C:1](C)([OH:2])[Br:3]
broken Br3–H4; formed C1–Br3, O2–H4
Ea = 17.5 ± 0.4 kcal/mol   ΔE = -8.3 ± 0.5 kcal/mol

CC(=O)[CH:2]=[CH2:1].[BrH:3]>>CC(=O)[CH:2]([CH3:1])[Br:3]
broken Br3–H4; formed C1–H4, C2–Br3
Ea = 37.1 ± 0.5 kcal/mol   ΔE = -20.4 ± 0.5 kcal/mol

CC(=O)[CH:2]=[CH2:1].[BrH:3]>>CC(=O)[CH2:2][CH2:1][Br:3]
broken Br3–H4; formed C1–Br3, C2–H4
Ea = 37.5 ± 0.4 kcal/mol   ΔE = -20.3 ± 0.5 kcal/mol

CC(C=[CH2:1])=[O:2].[BrH:3]>>C/C(=C/[CH3:1])[O:2][Br:3]
broken Br3–H4; formed C1–H4, O2–Br3
Ea = 39.2 ± 2.0 kcal/mol   ΔE = 25.4 ± 0.5 kcal/mol

C=[CH:1][C:2](C)=O.[BrH:3]>>C=[CH2:1].C[C:2](=O)[Br:3]
broken C1–C2, Br3–H4; formed C1–H4, C2–Br3
Ea = 47.3 ± 0.5 kcal/mol   ΔE = 1.3 ± 0.5 kcal/mol

* * *

BrCC(C=[CH2:1])=[O:2].[OH2:3]>>BrC/C(=C/[CH2:1][OH:3])[OH:2]
broken O3–H4; formed C1–O3, O2–H4
Ea = 24.9 ± 0.5 kcal/mol   ΔE = -5.6 ± 0.5 kcal/mol

C=C[C:1](CBr)=[O:2].[OH2:3]>>C=C[C:1](CBr)([OH:2])[OH:3]
broken O3–H4; formed C1–O3, O2–H4
Ea = 37.2 ± 0.5 kcal/mol   ΔE = -6.8 ± 0.5 kcal/mol

O=C(CBr)[CH:2]=[CH2:1].[OH2:3]>>O=C(CBr)[CH2:2][CH2:1][OH:3]
broken O3–H4; formed C1–O3, C2–H4
Ea = 42.2 ± 0.5 kcal/mol   ΔE = -13.4 ± 0.5 kcal/mol

O=C(CBr)[CH:2]=[CH2:1].[OH2:3]>>O=C(CBr)[CH:2]([CH3:1])[OH:3]
broken O3–H4; formed C1–H4, C2–O3
Ea = 58.5 ± 0.5 kcal/mol   ΔE = -15.2 ± 0.5 kcal/mol

* * *

CC(/C=[CH:1]\N)=[O:2].[FH:3]>>C/C(=C/[CH:1](N)[F:3])[OH:2]
broken F3–H4; formed C1–F3, O2–H4
Ea = 18.8 ± 0.5 kcal/mol   ΔE = 1.4 ± 0.5 kcal/mol

C[C:1](/C=C\N)=[O:2].[FH:3]>>C[C:1](/C=C\N)([OH:2])[F:3]
broken F3–H4; formed C1–F3, O2–H4
Ea = 29.4 ± 0.5 kcal/mol   ΔE = 0.7 ± 0.5 kcal/mol

CC(=O)/[CH:2]=[CH:1]\N.[FH:3]>>CC(=O)[CH2:2][CH:1](N)[F:3]
broken F3–H4; formed C1–F3, C2–H4
Ea = 30.4 ± 0.5 kcal/mol   ΔE = -7.0 ± 0.5 kcal/mol

CC(=O)/[CH:2]=[CH:1]\N.[FH:3]>>CC(=O)[CH:2]([CH2:1]N)[F:3]
broken F3–H4; formed C1–H4, C2–F3
Ea = 65.9 ± 0.5 kcal/mol   ΔE = 2.3 ± 0.5 kcal/mol

N/C=C\[C:1](=O)[CH3:2].[FH:3]>>N/C=C\[C:1](=O)[F:3].[CH4:2]
broken C1–C2, F3–H4; formed C1–F3, C2–H4
Ea = 68.0 ± 0.5 kcal/mol   ΔE = -5.4 ± 0.5 kcal/mol

* * *

CC(=O)/[CH:1]=C\C=[CH2:2].c1c[cH:3][cH:4][nH]1>>CC(=O)[C@H:1]1C=C[CH2:2][C@H:4]2NC=C[C@@H:3]12
formed C1–C3, C2–C4
Ea = 27.9 ± 0.8 kcal/mol   ΔE = -14.7 ± 0.8 kcal/mol

CC(=O)/[CH:1]=C\C=[CH2:2].c1c[cH:3][cH:4][nH]1>>CC(=O)[C@H:1]1C=C[CH2:2][C@H:3]2C=CN[C@@H:4]12
formed C1–C4, C2–C3
Ea = 31.7 ± 0.9 kcal/mol   ΔE = -15.9 ± 0.8 kcal/mol

* * *

CC1=NS[C@:1]2(Br)C[C@H:2]12>>CC1=[CH:2]C[C:1](Br)=S=N1
broken C1–C2
Ea = 18.9 ± 0.6 kcal/mol   ΔE = 15.2 ± 0.6 kcal/mol

CC1=N[S:1][C@:2]2(Br)[CH2:3][C@H:4]12>>C/C(N=[S:1])=[CH:4]/[C:2](Br)=[CH2:3]
broken S1–C2, C3–C4
Ea = 53.4 ± 2.1 kcal/mol   ΔE = 28.5 ± 2.1 kcal/mol

Br[C@@]12C[C@@H]1C([CH3:1])=[N:2]S2>>Br[C@@]12C[C@@H]1C(=[CH2:1])[NH:2]S2
broken C1–H3; formed N2–H3
Ea = 71.4 ± 0.6 kcal/mol   ΔE = 16.4 ± 0.6 kcal/mol

CC1=N[S:1][C@@]2(Br)[C@@H]1[CH2:2]2>>CC1=N[SH+:1]C2(Br)C1[CH-:2]2
broken C2–H3; formed S1–H3
Ea = 82.2 ± 0.6 kcal/mol   ΔE = 80.3 ± 0.6 kcal/mol

* * *

CCC[N:1](C)[C:2]([SiH2]C)(SC)[OH:3]>>CCC[NH:1]C.C[SiH2][C:2](SC)=[O:3]
broken N1–C2, O3–H4; formed N1–H4
Ea = 35.3 ± 0.8 kcal/mol   ΔE = 0.7 ± 0.8 kcal/mol

CCC[N:1](C)C(O)(SC)[SiH2:2]C>>CCC[NH+:1](C)C(O)(SC)[SiH-:2]C
broken Si2–H3; formed N1–H3
Ea = 55.3 ± 0.8 kcal/mol   ΔE = 41.9 ± 0.8 kcal/mol

CCC[N:1](C)C(O)([SiH2]C)[S:2][CH3:3]>>CCC[N+:1](C)(C(O)([SiH2]C)[S-:2])[CH3:3]
broken S2–C3; formed N1–C3
Ea = 58.5 ± 0.8 kcal/mol   ΔE = 8.8 ± 0.8 kcal/mol

C[SiH2]C(O)(SC)[N:3](C)[CH2:2][CH2:1]C>>C[CH:1]=[CH2:2].C[SiH2]C(O)(SC)[NH:3]C
broken C1–H4, C2–N3; formed N3–H4
Ea = 70.1 ± 0.8 kcal/mol   ΔE = 17.1 ± 0.8 kcal/mol